Isomers by computed energy, kcal/mol (gas phase, electronic energies; best shapes found)

| isomer | energy |
|---|---|
| CNC1(C)CCCCS1 | 0.0 |
| CCCCS/C(C)=N/C | 10.6 ± 0.7 |
| CCCCS/C(C)=N\C | 11.6 ± 0.7 |
| C/N=C(\C)CCCCS | 15.1 ± 0.6 |
| C=C(CCCCS)NC | 18.1 ± 0.7 |

| isomer | energy |
|---|---|
| CC[C@@](C)(O)[C@@H]1CP1 | 0.0 |
| CCC(C)(O)C(C)=P | 1.6 ± 0.6 |
| C=C(P)C(C)(O)CC | 3.6 ± 0.6 |

| isomer | energy |
|---|---|
| C=C(CS)C(C)=S | 0.0 |
| CC(=S)C1(S)CC1 | 7.5 ± 0.5 |
| CC#CCCSS | 12.2 ± 0.5 |
| CC(SS)=C1CC1 | 17.3 ± 0.5 |
| CC1S(=S)C12CC2 | 25.4 ± 0.5 |

| isomer | energy |
|---|---|
| CCC1(C)C(=O)CCN=C1F | 0.0 |
| CC/C(C)=C1\CCN=C(F)O1 | 12.5 ± 0.8 |
| C=NC(=O)C(C)(CC)C(=C)F | 25.6 ± 0.8 |
| C=C(CC)C(=C)O/C(F)=N/C | 35.2 ± 0.8 |
| C=N[C@@]1(F)OC(=C)[C@@]1(C)CC | 35.4 ± 0.8 |
| C=C(O/C(F)=N\C)/C(C)=C\C | 36.5 ± 0.8 |

| isomer | energy |
|---|---|
| C=C(O)COC(C)=O | 0.0 |
| CC1OCC(=O)CO1 | 13.2 ± 0.3 |
| O[C@]12CO[C@H](C1)OC2 | 16.2 ± 0.3 |
| CC1OC=C(O)CO1 | 21.0 ± 0.3 |
| C=COCC(=O)CO | 26.9 ± 0.3 |

| isomer | energy |
|---|---|
| C=C1C=C(C)C(O)NP1 | 0.0 |
| C=C1CC(=C)C(O)NP1 | 8.7 ± 0.6 |
| CC1=PN2[C@@H](O)[C@]2(C)C1 | 10.4 ± 0.6 |
| C=C1C[C@@]2(C)[C@H](O)N2P1 | 15.8 ± 0.6 |
| CC(=P)CC1(C)N=C1O | 40.0 ± 0.6 |